[1,3] hydrogen shift, calculated barrier and reaction energy (gas phase, no zero-point energy; closed-shell steps only; machine-learned potential)

barrier, reaction energy in kJ/mol
CC1(CF)CCCN1>>CC1([CH-]F)CCC[NH2+]1  340 ± 2  287 ± 2
C=C(NC)C(F)C(C)=O>>C=C(O)C(F)C(=C)NC  318 ± 3  52 ± 3
CC/C(=N/S)C(C)(F)SC>>CC[C@@H](N=S)[C@](C)(F)SC  319 ± 9  80 ± 9
C=C(/N=C/S)NC>>C/N=C(C)\N=C\S  255 ± 2  -17 ± 2
C=C(/N=C/S)NC>>C=C(NC)NC=S  134 ± 2  -38 ± 2
CC(C)(C)OC(=O)C(N)CBr>>CC(C)(C)OC(=O)C([NH3+])[CH-]Br  283 ± 3  250 ± 3
C=C=C(C(=C)N)C(=O)S>>C=C=C(C(=C)N)C(O)=S  130 ± 3  18 ± 3
CBN(CS)C(C)P>>CB[NH+](C[S-])C(C)P  201 ± 2  183 ± 2
CN/C=C1\CC(C)(F)NCN1>>C/N=C/[C@@H]1C[C@@](C)(F)NCN1  279 ± 3  -22 ± 3
O=CC(CS)SCBr>>O/C=C(/CS)SCBr  292 ± 2  17 ± 2